Computed reactions, easiest found (gas phase, electronic energies; products apart; closed-shell steps only; from a machine-learned potential, ±0.6 kcal/mol)

product, reaction energy, barrier (kcal/mol)

Start: CS[C@@]1(N)CC[C@H]1C
CC1CCC1=N.CS	18.8	49.6  (loss of methanethiol)
CSC1=C(C)CC1.N	18.4	75.1  (loss of ammonia)
CCC(C)C(=N)SC	-12.9	86.7

* * *

Start: CC/C(N)=C(\O)CC
CCC(=O)C(N)CC	-11.4	60.3  ([1,3] hydrogen shift)
C.C=C(N)C(=O)CC	0.8	65.3  (loss of methane)
C.C=C(O)C(=N)CC	6.3	70.3  (loss of methane)
C/C=C(\[NH3+])[C-](O)CC	63.5	74.9  ([1,3] hydrogen shift)
CC=C=C(N)CC.O	25.2	82.0  (loss of water)
CC.CCC(N)=C=O	22.1	92.5  (loss of ethane)
CC.CCC(=N)[C]O	59.7	99.6  (loss of ethane)

* * *

Start: C[C@@H]1C(=S)[C@H](F)C[C@@H]1C
CC1=C(S)[C@H](F)C[C@@H]1C	-5.5	45.4
C[C@@H]1C(S)=C(F)C[C@@H]1C	0.4	54.1
C=CCC(F)/C(S)=C/C	19.2	55.0
C[C@@H]1C(=S)C=C[C@@H]1C.F	4.2	58.2  (loss of hydrogen fluoride)
C=C[C@@H](C)C[C@@H](F)C=S	20.6	66.6
C[C@@H]1[C@H](C)C(=S)C[C@@H]1F	-4.0	81.9

* * *

Start: OC1=NC(O)C=C=C1F
C#C/C(F)=C(O)\N=C\O	-15.5	19.1  (ring opening)
O=C1NC(O)C=C=C1F	-9.2	39.3  ([1,3] hydrogen shift)